Calculated reactions, lowest barriers found (gas phase, electronic energies; products apart; closed-shell steps only)

From NC(O)(O)CC(=O)O
* N.O=C(O)CC(=O)O, barrier 37.0 ± 0.6 kcal/mol, energy change +1.3 ± 0.6 kcal/mol  (loss of ammonia)
* NC(=O)CC(=O)O.O, barrier 40.4 ± 0.6 kcal/mol, energy change -2.2 ± 0.6 kcal/mol  (loss of water)
* C=C(O)O.NC(=O)O, barrier 41.3 ± 0.6 kcal/mol, energy change +18.7 ± 0.6 kcal/mol
* N=C(O)CC(=O)O.O, barrier 53.9 ± 0.6 kcal/mol, energy change +10.6 ± 0.6 kcal/mol  (loss of water)
* NC1(O)CC(=O)O1.O, barrier 62.5 ± 0.6 kcal/mol, energy change +24.4 ± 0.6 kcal/mol  (loss of water)

From C=C(C)CC(CS)SC
* CSC1CSC(C)(C)C1, barrier 47.1 ± 0.7 kcal/mol, energy change -20.3 ± 0.6 kcal/mol
* CS[C@H]1CSC[C@@H](C)C1, barrier 63.2 ± 2.1 kcal/mol, energy change -21.3 ± 0.6 kcal/mol
* C=C(C)/C=C/CS.CS, barrier 70.1 ± 0.7 kcal/mol, energy change +17.8 ± 0.6 kcal/mol  (loss of methanethiol)
* C=C(C)CC(S)CSC, barrier 80.1 ± 0.6 kcal/mol, energy change 0.0 ± 0.6 kcal/mol
* C=C(C)CCSC.C=S, barrier 81.3 ± 0.6 kcal/mol, energy change +27.6 ± 0.6 kcal/mol
* CC1(C)CSC(CS)C1, barrier 90.1 ± 0.7 kcal/mol, energy change -22.1 ± 0.6 kcal/mol
* C[C@H]1CCS[C@H](CS)C1, barrier 96.5 ± 0.6 kcal/mol, energy change -21.1 ± 0.6 kcal/mol

From NC[SiH](F)NN
* NN[Si-](F)C[NH3+], barrier 59.4 ± 0.4 kcal/mol, energy change +39.5 ± 0.4 kcal/mol  ([1,3] hydrogen shift)
* C[Si](N)(F)NN, barrier 68.7 ± 0.5 kcal/mol, energy change -41.0 ± 0.4 kcal/mol
* NC[Si]1(F)NN1.[H][H], barrier 69.8 ± 0.5 kcal/mol, energy change +35.9 ± 0.5 kcal/mol  (loss of hydrogen)
* NN[Si]1(F)CN1.[H][H], barrier 71.6 ± 0.5 kcal/mol, energy change +34.3 ± 0.4 kcal/mol  (loss of hydrogen)
* NC[Si-](F)[NH2+]N, barrier 78.4 ± 0.4 kcal/mol, energy change +32.3 ± 0.4 kcal/mol  ([1,2] hydrogen shift)
* NC/[Si](F)=N/N.[H][H], barrier 83.8 ± 0.5 kcal/mol, energy change +59.9 ± 0.4 kcal/mol  (loss of hydrogen)
* F.NC/[SiH]=N\N, barrier 87.1 ± 0.4 kcal/mol, energy change +89.2 ± 0.4 kcal/mol  (loss of hydrogen fluoride)

From CCSC(C)([SiH3])C(C)=O
* CCS/C(C)=C(/C)O[SiH3], barrier 29.4 ± 0.7 kcal/mol, energy change -12.1 ± 0.6 kcal/mol  ([1,3] shift of a group)
* CCS[SiH2]C(C)C(C)=O, barrier 68.0 ± 0.6 kcal/mol, energy change -23.8 ± 0.6 kcal/mol
* CC=O.CCSC(C)=[SiH2], barrier 68.4 ± 0.7 kcal/mol, energy change +45.5 ± 0.6 kcal/mol  (loss of acetaldehyde)
* C=C(O)C(C)([SiH3])SCC, barrier 69.6 ± 0.7 kcal/mol, energy change +11.4 ± 0.6 kcal/mol  ([1,3] hydrogen shift)

From C=C[C@H]1C[C@@]2(C)C[C@@]2(C)O1
* C=CC1CC(C)(C)C(=C)O1, barrier 73.2 ± 0.4 kcal/mol, energy change -12.3 ± 0.4 kcal/mol

From C#C[C@H]1CC[C@@H](N)SC1
* C#CC(CS)CCC=N, barrier 53.5 ± 0.6 kcal/mol, energy change +16.8 ± 0.6 kcal/mol
* C#CC(CC)CSC=N, barrier 107.2 ± 0.6 kcal/mol, energy change +15.6 ± 0.6 kcal/mol